Loss of methanol: 12 computed examples (gas phase, no zero-point energy; closed-shell steps only)

(barrier; kJ/mol)
CC[C@](C)(SCF)[C@H](S)OC | CCC(C)(C=S)SCF.CO | 146 ± 3
C#C[C@](C)(O)[C@@](C)(O)OC | C#CC(C)(O)C(C)=O.CO | 192 ± 2
CO[C@H](O)[C@H](C)CCl | CC(C=O)CCl.CO | 194 ± 2
CO/C(O)=C(\C)SC=O | CC(=C=O)SC=O.CO | 203 ± 3
COC1CCB(C=O)C1 | CO.O=CB1C=CCC1 | 206 ± 3
COC(C)(N)/C(F)=C\Cl | CC(=N)/C(F)=C\Cl.CO | 215 ± 3
CON(CN=O)CC1CN1 | CO.O=N/C=N/CC1CN1 | 234 ± 3
C/C=C(/C)C(C)(C)OC | C=CC(C)=C(C)C.CO | 266 ± 2
CC[C@](C)([SiH3])[C@@H](C)OC | C=CC(C)([SiH3])CC.CO | 284 ± 3
COC1CCSC1=O | CO.O=C1C=CCS1 | 294 ± 2
COC1(CBr)CCC1=O | CO.O=C1CC=C1CBr | 310 ± 3
C/N=C/C(C)OC | CC=C=NC.CO | 332 ± 2